[1,5] hydrogen shift, calculated barrier and reaction energy (electronic energies, gas phase; closed-shell steps only; machine-learned potential, ±0.6 kcal/mol)

barrier, reaction energy in kcal/mol
C/C=C1/BCSC1=O>>C=CC1=C(O)SCB1  28.6  6.6
CC(=O)NC(=O)CC(=O)O>>C/C(O)=[NH+]/C(=O)/C=C(\[O-])O  32.8  31.4
C/N=N\C(Cl)=N\OCS>>C=N/N=C(/Cl)NOCS  34.7  -8.6
CC1=C(F)C2CC2=C1>>CC1=CC2CC2=C1F  36.3  0.2
C=C1N=CC/C1=C/C>>C=CC1=C(C)N=CC1  36.8  -4.9
Nc1n[nH]cc1O>>Nc1[nH]ncc1O  47.3  2.8
C/C=C(\N)C(=S)C#N>>C=C/C(N)=C(\S)C#N  51.1  0.6
CNC(=C=C(C)N)CF>>CNC(/[C-]=C(/C)[NH3+])=C\F  55.3  53.5
C=C1C(C)=C(O)CC1(O)Cl>>CC1=C(C)C(O)(Cl)C=C1O  79.5  2.7
C=C/C(=C/N)CBr>>C/C=C(\C=N)CBr  81.0  1.2